Addition, calculated barrier and reaction energy (gas phase, electronic energies; relative to separate molecules; closed-shell steps only)

(barrier, reaction energy; kcal/mol)
C=CC(N)SN.O/C(F)=C/OP | C[C@@H]([C@H](N)SN)[C@H](OP)C(=O)F | 22 ± 1 | -53 ± 1
N#C/N=C(\Cl)Br.O=CC=C=CCl | N=C(/N=C(\Cl)Br)OC=C=C=CCl | 43 ± 1 | 2 ± 1
C=C/C(C)=C/Cl.FC1C=CON1 | C=C=C(C)[C@@H](Cl)[C@@H]1C[C@@H](F)NO1 | 44 ± 1 | -7 ± 1
CC(Br)P(C)S.FC1=CN=CC1 | CP(S)[C@@](C)(Br)[C@@]1(F)C=NCC1 | 51 ± 2 | -23 ± 1
C/N=N\C=N\O.C1CSOCO1 | C[NH+](/N=C\[N-]O)C1COCOS1 | 49 ± 2 | -7 ± 1
CC1(CF)CC1.N=CON | CC1([C@@H](F)[C@H](N)ON)CC1 | 77 ± 1 | -14 ± 1
BrC1=CCCO1.CC(NS)SN | C[C@@H](SN)N(S)[C@H]1CCO[C@@H]1Br | 81 ± 1 | -22 ± 1
C=C(F)OC.NC1=NCC1=O | COC(C)(F)[N+]1=C(N)C([O-])=C1 | 40 ± 1 | 8 ± 1
C#CC(=C)C#C.PC1=CCC1 | C#CC(=C)C(=C)C1CCC1=P | 27 ± 2 | -44 ± 1
O=C1NN=C1Cl.OC1NCNN1 | O[C@@H]1NNCN1[C@]1(O)NN=C1Cl | 25 ± 1 | -13 ± 1
NCC1CCC1.O=c1soc2csson12 | OC1(NCC2CCC2)SOc2csson21 | 32 ± 1 | -3 ± 1
C=C1C[Si]1(C)Cl.C=C1ON(O)C1=C | C=C1N(O)O[C@@]1(C)CC1=C[Si@@]1(C)Cl | 34 ± 1 | -34 ± 1
C=CC(P)CC.N/C(S)=N\O | CC[C@@H](P)[C@@H](C)O/N=C(\N)S | 50 ± 1 | -20 ± 1
FC(Cl)PCl.N#CC1(Br)CC1 | N=C(P(Cl)C(F)Cl)C1(Br)CC1 | 36 ± 1 | -15 ± 1
CC#CC(=N)N.CCC(=N)CS | CCC(=N)C(S)C(C)=C=C(N)N | 47 ± 1 | -11 ± 1
N/C=N/NCBr.S=CC1CC1 | N=CN(NCBr)SCC1CC1 | 37 ± 1 | -3 ± 1
FCCC1=CN1.NC1(N)[C@@H]2O[C@H]21 | N[C@]1(N[C@H]2[NH2+][C-]2CCF)[C@@H]2O[C@@H]21 | 36 ± 1 | -12 ± 1
C#CON=C=N.C/C=C/C=S | C#CON(C#N)C(C=S)CC | 29 ± 1 | -20 ± 1
C1=CCNOC=1.OC1=C(Cl)OC1 | O=C1COC1(Cl)C1=CONCC1 | 13 ± 1 | -89 ± 1
C[C@@]12CC[C@@H]1O2.O=C/N=C/CCl | O/C=N\[C@H](CCl)C[C@@]12CC[C@@H]1O2 | 44 ± 1 | -21 ± 1
C=C(Br)N=C=N.CC(C)(C)O | CC(C)(C)OC(C)(Br)N=C=N | 53 ± 1 | -19 ± 1
C=CC(O)Cl.OCOCS | OC(Cl)CCOCOCS | 54 ± 1 | -15 ± 1
FC1=COCO1.N#CC1CC1 | FC1(N=C=C2CC2)COCO1 | 47 ± 1 | 1 ± 1
CC(=N)N=S.OC1(P)C=C1S | C/C(N)=N/SOC1(P)C=C1S | -6 ± 2 | -40 ± 2
C=C=C=C[SiH3].NC/C(S)=C\Cl | C=C=C(C[SiH3])C(Cl)C(=S)CN | 21 ± 1 | -31 ± 1